Calculated relative energies of isomers, kcal/mol (electronic energies, gas phase; best shapes found; ±0.6 kcal/mol)

CSC(=O)COCC(C)O < CS[C@]1(O)COC[C@@H](C)O1 < CS/C(O)=C/OCC(C)O < C=CCOCC(O)(O)SC
0, 2, 17, 18

C=C1C=C(Br)C(=C)C1 < C#C/C(Br)=C/C(=C)C < C#CC/C=C(/Br)C=C < C=C=C(Br)C1CC1=C
0, 37, 39, 57